[3,3] sigmatropic shift, calculated barrier (gas phase, no zero-point energy; closed-shell steps only; machine-learned potential)

(barrier; kJ/mol)
CC(O)(C=O)C/N=C/[SiH3]>>C=NC([SiH3])O/C=C(\C)O  201 ± 3
C=C=CC(F)(CO)/N=C\C>>C#CCC(C)/N=C(\F)CO  145 ± 3
C#CSCC#C/N=C/N>>C=C=C(C=C=S)/N=C/N  89 ± 3
CPC(=C=O)C1(C)C=CN1>>CPC#COC1C=C(C)N1  223 ± 3
C=C1ONC=C(S)C1=C>>C=C1C(=O)CC1(S)C=N  99 ± 3
C=C(C)CNC(=C)O>>C=C(C)CCC(=N)O  161 ± 2
C=C1PCN=C1CC>>C=NC1(CC)CC1=P  300 ± 2
C=C1O[C@@]2(C)C=C[Si@H](C)[C@@H]12>>CC1=C[C@H]2CC(=O)[C@@H]1[Si@H]2C  158 ± 3
C=C1CCC(N)(C#N)S1>>NC1=C=NCC(=S)CC1  227 ± 3
C=C1NCCC1(C)C(=O)N=N>>CC1=C(CNN=C=O)NCC1  101 ± 3
O=C1N=CCO1>>C=CN1OC1=O  325 ± 9
C=C=NC(=C=C)/C(N)=C(\N)O>>N#CCCC#C/C(N)=C(\N)O  118 ± 3